Computed reactions and their energies (gas phase, no zero-point energy; products apart; closed-shell steps only; ±3 kJ/mol)

Reactant: CC#CC(Br)CC[N+](=O)[O-]
Product: Br.CC#CC1CC=[N+]([O-])O1
Reaction energy: 108 kJ/mol

Reactant: CC#CC(Br)CC[N+](=O)[O-]
Product: C=CC(Br)C#CC.O=NO
Reaction energy: 84 kJ/mol

Reactant: CC#CC(Br)CC[N+](=O)[O-]
Product: CC#CC1(Br)CCN(O)O1
Reaction energy: 35 kJ/mol

Reactant: CC#CC(Br)CC[N+](=O)[O-]
Product: CC#CC(Br)CCON=O
Reaction energy: 14 kJ/mol

Reactant: CCC(Br)C(C)(C)C
Product: Br.C/C=C/C(C)(C)C
Reaction energy: 85 kJ/mol

Reactant: CCC(Br)C(C)(C)C
Product: CCC(C)C(C)(C)Br
Reaction energy: 1 kJ/mol

Reactant: CCC(Br)C(C)(C)C
Product: CC(Br)CC(C)(C)C
Reaction energy: 4 kJ/mol

Reactant: CCC(Br)C(C)(C)C
Product: CC(CBr)C(C)(C)C
Reaction energy: 10 kJ/mol

Reactant: CCC(Br)C(C)(C)C
Product: Br.CC(C)(C)C1CC1
Reaction energy: 120 kJ/mol

Reactant: CCC(Br)C(C)(C)C
Product: C.C=C(C)C(Br)CC
Reaction energy: 82 kJ/mol

Reactant: CC(=O)OCCC(O)Br
Product: Br.CC(=O)OCCC=O
Reaction energy: 56 kJ/mol

Reactant: CC(=O)OCCC(O)Br
Product: Br.CC(=O)OC/C=C\O
Reaction energy: 68 kJ/mol

Reactant: CC(=O)OCCC(O)Br
Product: Br.CC(=O)OC/C=C/O
Reaction energy: 88 kJ/mol

Reactant: CC(=O)OCCC(O)Br
Product: C=CC(O)Br.CC(=O)O
Reaction energy: 71 kJ/mol

Reactant: CC(=O)OCCC(O)Br
Product: C=C(O)OCCC(O)Br
Reaction energy: 117 kJ/mol

Reactant: CC(C)CCC(Br)CF
Product: Br.CC(C)CC/C=C\F
Reaction energy: 91 kJ/mol

Reactant: CC(C)CCC(Br)CF
Product: Br.CC(C)CC/C=C/F
Reaction energy: 93 kJ/mol

Reactant: CC(C)CCC(Br)CF
Product: Br.CC(C)C/C=C/CF
Reaction energy: 91 kJ/mol

Reactant: CC(C)CCC(Br)CF
Product: C=C(Br)CCC(C)C.F
Reaction energy: 55 kJ/mol

Reactant: CC(C)CCC(Br)CF
Product: CC(C)CCCC(F)Br
Reaction energy: 2 kJ/mol

Reactant: CC(C)CCC(Br)CF
Product: CC(C)C/C=C/Br.CF
Reaction energy: 120 kJ/mol